Calculated reaction energies (gas phase, no zero-point energy; products apart; ±0.6 kcal/mol)

reaction, reaction energy (kcal/mol)
C=C1[C@@H]2OCS[C@H]1OCC2=O>>CC1=CC(=O)COC1SC=O,-18.9
C=C1[C@@H]2OCS[C@H]1OCC2=O>>CC1=COCC(=O)C1OC=S,-1.9
C=C1[C@@H]2OCS[C@H]1OCC2=O>>CC1=CSCOC1C(=O)C=O,-1.7
C=C1[C@@H]2OCS[C@H]1OCC2=O>>C=C1[C@@H]2OCS[C@H]1OC=C2O,6.8
C=C1[C@@H]2OCS[C@H]1OCC2=O>>C#CC1OC/C(O)=C\OCS1,45.6
CC1=[O+][BH-]1[SiH2]Br>>C[BH-](C#[O+])[SiH2]Br,-24.0
CC1=[O+][BH-]1[SiH2]Br>>C[C@@H]1OB[Si@@H]1Br,-25.8
CC1=[O+][BH-]1[SiH2]Br>>CC1([SiH2]Br)BO1,-17.8
CC1=[O+][BH-]1[SiH2]Br>>CC1OB1[SiH2]Br,-15.8
C[Si](N)(C=O)CCO>>C[Si@@]1(N)CCO[C@@H]1O,-7.8
C[Si](N)(C=O)CCO>>C[SiH](N)CCO.[C-]#[O+],-0.4
C[Si](N)(C=O)CCO>>C=C[Si](C)(N)C=O.O,13.2
C[Si](N)(C=O)CCO>>C=O.C[Si](C)(N)C=O,17.3